[1,5] shift of a group, calculated barrier and reaction energy (electronic energies, gas phase; closed-shell steps only)

(barrier, reaction energy; eV)
- Fn1cccc1 → FC1C=CC=N1: 1.74 ± 0.09, -1.58 ± 0.02
- O=[N+]([O-])CC(O)(O)c1cccs1 → O=NCC(O)(O)C1=CC=CS1=O: 3.36 ± 0.04, 1.49 ± 0.04
- c1ccc(On2cccc2)cc1 → C1=CC(Oc2ccccc2)N=C1: 1.66 ± 0.09, -0.90 ± 0.04
- FCn1cccc1 → FCC1C=CC=N1: 2.75 ± 0.02, 0.53 ± 0.02
- O=[N+]([O-])n1cccc1 → O=[N+]([O-])C1C=CC=N1: 1.53 ± 0.02, -0.04 ± 0.02
- CC(=O)On1cccc1 → CC(=O)OC1C=CC=N1: 1.97 ± 0.03, -1.07 ± 0.03
- NCn1cccc1 → NCC1C=CC=N1: 2.02 ± 0.02, 0.52 ± 0.02
- COn1cccc1 → COC1C=CC=N1: 1.99 ± 0.03, -0.90 ± 0.02
- COCn1cccc1 → COCC1C=CC=N1: 2.59 ± 0.02, 0.56 ± 0.02
- Fc1ccc(-n2cccc2)cc1 → Fc1ccc(C2C=CC=N2)cc1: 3.18 ± 0.04, 0.53 ± 0.04
- N#Cc1ccc(-n2cccc2)cc1 → N#Cc1ccc(C2C=CC=N2)cc1: 2.39 ± 0.04, 0.54 ± 0.04
- c1ccn(C2CC2)c1 → C1=CC(C2CC2)N=C1: 2.76 ± 0.02, 0.44 ± 0.02
- Brn1cccc1 → BrC1C=CC=N1: 1.25 ± 0.02, -0.43 ± 0.02
- Sn1cccc1 → SC1C=CC=N1: 1.83 ± 0.02, 0.13 ± 0.02
- CSn1cccc1 → CSC1C=CC=N1: 1.83 ± 0.02, 0.21 ± 0.02